Calculated reaction path (gas phase, electronic energies; machine-learned potential, ±0.6 kcal/mol)

C#CN1CC1C(=O)S → C#CN1CC1C(O)=S ([1,3] hydrogen shift)

Reactant (Å):
C -2.47 -0.70 -0.64
C -1.32 -0.94 -0.39
N -0.04 -1.32 -0.15
C 0.60 -0.96 1.11
C 1.08 -0.36 -0.17
C 0.94 1.10 -0.45
O 1.76 1.67 -1.13
S -0.43 1.97 0.29
H -3.48 -0.47 -0.86
H 0.05 -0.31 1.78
H 1.19 -1.74 1.56
H 1.97 -0.76 -0.64
H 0.04 3.15 -0.13

Transition state (Å), 29.8 kcal/mol above it:
C -2.48 -0.74 -0.62
C -1.32 -0.96 -0.38
N -0.03 -1.31 -0.17
C 0.60 -0.99 1.10
C 1.04 -0.28 -0.13
C 0.74 1.15 -0.29
O 1.52 1.88 -0.99
S -0.51 2.08 0.37
H -3.50 -0.53 -0.82
H 0.01 -0.41 1.81
H 1.23 -1.76 1.51
H 1.95 -0.59 -0.63
H 0.63 2.79 -0.57

Product (Å), at -0.5 kcal/mol:
C -2.43 -0.74 -0.76
C -1.28 -0.94 -0.45
N 0.01 -1.27 -0.17
C 0.52 -1.00 1.17
C 1.02 -0.19 0.04
C 0.62 1.23 -0.11
O 1.35 1.80 -1.08
S -0.54 2.00 0.71
H -3.44 -0.55 -1.01
H -0.15 -0.50 1.86
H 1.16 -1.78 1.57
H 1.97 -0.44 -0.42
H 1.06 2.71 -1.16

Bond lengths, start to saddle to product (Å; atoms in order): S8-H13 1.34, 1.64, 2.56; O7-H13 2.48, 1.35, 0.97